Easiest computed reactions found for ClCc1ccncc1, by partner (gas phase, no zero-point energy; relative to separate molecules; from a machine-learned potential, ±0.8 kcal/mol)

- formaldehyde oxide → ClC[C@]12C=CN=C[C@H]1COO2 (barrier 4.8 kcal/mol, reaction energy -35.3 kcal/mol)
- ozone → ClCC1=CC=N[C@H]2OOO[C@@H]12 (barrier 11.6 kcal/mol, reaction energy -26.7 kcal/mol)
- isoprene → C=C[C@]1(C)C[C@H]2C=C(CCl)[C@@H]1C=N2 (barrier 29.9 kcal/mol, reaction energy -2.4 kcal/mol)
- N,N-dimethylvinylamine → CN(C)[C@H]1C[C@@H]2C=N[C@H]1C=C2CCl (barrier 32.2 kcal/mol, reaction energy -2.1 kcal/mol)
- hydrogen cyanide → ClCC1=C[C@@H]2N=C[C@H]1C=N2 (barrier 39.0 kcal/mol, reaction energy 14.0 kcal/mol)
- silane → [SiH3]C1C=NCC=C1CCl (barrier 41.9 kcal/mol, reaction energy 0.2 kcal/mol)